Dissociation: 6 computed examples (gas phase, electronic energies; products in contact; closed-shell steps only; machine-learned potential)

(barrier, reaction energy; kJ/mol)
N[C@@H](Cl)[C@@H](O)C(=O)O>>[Cl-].[NH2+]=CC(O)C(=O)O  95 ± 2  63 ± 2
C=CC1(Br)NCC(C)=C1C>>C=CC1=[NH+]CC(C)=C1C.[Br-]  29 ± 3  -16 ± 3
C=CCN1CSN(O)C1>>C=CCN1CN=[S+]C1.[OH-]  196 ± 9  191 ± 9
C=C=CCOCSN>>C=C=CC[O+]=C.N[S-]  248 ± 9  236 ± 9
N#CC1=CC(=O)C=CC1([O-])F>>N#CC1=CC(=O)C=CC1=O.[F-]  85 ± 3  62 ± 3
COO/C(Cl)=C/S>>C[O-].O=C(Cl)C=[SH+]  19 ± 2  4 ± 9